Computed activation energies (gas phase, no zero-point energy; closed-shell steps only; ±0.9 kcal/mol)

Reactions of CC(C)CNC(=O)C(N)CC(=O)O
→ CC(C)CNC(=O)C(C)N.O=C=O: activation energy 77.3 kcal/mol